Calculated reaction energies (electronic energies, gas phase; reactants and products apart; ±0.03 eV)

{"reactant": "N#CC/C(O)=C/c1cccs1", "reactions_ev": [{"product": "N#CCC(=O)/C=C1\\CC=CS1", "reaction_energy": 0.35, "type": "[1,5] hydrogen shift"}, {"product": "C=C=N.O=C=Cc1cccs1", "reaction_energy": 2.02}, {"product": "N#C/C=C(O)\\C=C1/CC=CS1", "reaction_energy": 0.66, "type": "[1,5] hydrogen shift"}, {"product": "CC#N.O=C=Cc1cccs1", "reaction_energy": 0.81}]}


{"reactant": "C#COCC=C.NC(F)CO", "reactions_ev": [{"product": "C=CCOC(=C)OCC(N)F", "reaction_energy": -1.85, "type": "addition"}, {"product": "C#COC[C@H](C)N[C@@H](F)CO", "reaction_energy": -0.92, "type": "addition"}]}


{"reactant": "C#CCC/C(O)=C\\C(N)=O", "reactions_ev": [{"product": "C#CC/C=C(O)\\C=C(\\N)O", "reaction_energy": 0.91, "type": "[1,5] hydrogen shift"}, {"product": "C=C=CC(C(=C)O)C(N)=O", "reaction_energy": 0.08, "type": "[3,3] sigmatropic shift"}, {"product": "C#CCCC(=O)CC(N)=O", "reaction_energy": -0.33, "type": "[1,3] hydrogen shift"}, {"product": "C=C1CC/C(=C\\C(N)=O)O1", "reaction_energy": -1.15}, {"product": "C=C1CCC(=O)C1C(N)=O", "reaction_energy": -1.59}, {"product": "NC1(O)C=C=CCC(O)=C1", "reaction_energy": 1.19}]}